Loss of methane, calculated (electronic energies, gas phase; products apart; closed-shell steps only)

reaction energy in kcal/mol
C/C(N)=C(\N)CN | C.N=C=C(N)CN | 29 ± 1
CN(SN)C(C)(N)NCN | C.CN(SN)/C(N)=N\CN | 4 ± 1
CC/C=C(\O)C(O)=S | C.C=CC(=O)C(O)=S | 18 ± 1
C=C(OC)[C@H](OC)[C@@H](C)CC | C.C=C(OC)C(=O)C(C)CC | -2 ± 1
C[C@H](F)C(=O)[C@@](C)(O)N=O | C.CC(F)C(=O)C(=O)N=O | 24 ± 2
CN(SN)C(C)(N)NCN | C.CN(SN)C(=N)NCN | 0 ± 1
CB/C=C(/C)O | C.CBC=C=O | 7 ± 1
CCC(CC)(OC)C(C)(O)O | C.CCC(CC)(OC)C(=O)O | -3 ± 1
C[Si@H](S)[C@H]1C[C@@H](F)[C@@]1(C)Cl | C.C[C@@]1(Cl)[C@H](F)C[C@@H]1[SiH]=S | 24 ± 1
C/C(=C\O)SCC(C)C | C.CC(C)C[S+]=C=C[O-] | 54 ± 1